Calculated reactions, lowest barriers found (gas phase, no zero-point energy; products apart; from a machine-learned potential, ±3 kJ/mol)

reactant: C=C(C)OC(N)OC(C)(C)O
product: CC(C)(O)OC=N.CC(C)=O
barrier: 119 kJ/mol
reaction energy: -22 kJ/mol

reactant: C=C(C)OC(N)OC(C)(C)O
product: C[C@@H]1COC(C)(C)O[C@H](N)O1
barrier: 285 kJ/mol
reaction energy: -36 kJ/mol

reactant: C=C(C)OC(N)OC(C)(C)O
product: C#CC.CC(C)(O)OC(N)O
barrier: 341 kJ/mol
reaction energy: 123 kJ/mol